Easiest reactions found, calculated (gas phase, no zero-point energy; machine-learned potential, ±0.4 kcal/mol)

From C=C(C)C(O)=S

| product | reaction energy (kcal/mol) | barrier (kcal/mol) |
|---|---|---|
| C=C(C)C(=O)S | -1.2 | 29.4 |
| CC1(C)SC1=O | 4.2 | 55.9 |